[3,3] sigmatropic shift, calculated (gas phase, no zero-point energy; closed-shell steps only)

(barrier, reaction energy; kcal/mol)
CC(C=C=S)(/C=C/O)C[SiH3] | C#CSC(O)/C=C(\C)C[SiH3] | 36.8 ± 0.7 | 13.2 ± 0.7
C=C(CF)COC=N | C=C(CF)CNC=O | 39.5 ± 0.6 | -16.5 ± 0.6
C=NC1(BC)CC=CC1 | C=CC1CN=C(BC)C1 | 46.2 ± 0.6 | -8.5 ± 0.6
C=CC[C@H]1CC[C@H](CC=C)C1=O | C=CCOC1=CCCC1CC=C | 49.6 ± 0.5 | 20.9 ± 0.5
[NH+]#CN(CCc1ccccc1)[B-](F)(F)F | C=C1C=CC=CC1C(=N)[N+](=C)[B-](F)(F)F | 51.4 ± 1.1 | 33.0 ± 1.1
C=CC[C@H]1CC[C@H]([SiH3])C1=O | C=CCOC1=CCCC1[SiH3] | 54.1 ± 0.7 | 22.5 ± 0.7
C=CCC1CCCC1=O | C=CCOC1=CCCC1 | 54.2 ± 0.4 | 21.4 ± 0.4
C=C1CCC(C(=O)Cl)C1 | C=C1CCC=C(Cl)OC1 | 54.4 ± 0.6 | 27.4 ± 0.6
C=COCC(=O)N(C)C | C=C(OCC=O)N(C)C | 56.1 ± 0.7 | 16.2 ± 0.6
C=C1SP(C)C(C)=CC1=N | C/P=C(\C)C1CC(=S)C1=N | 64.5 ± 0.7 | 36.3 ± 0.7
O=C=C1C(=O)CC1Cl | C=C1OC(=O)/C1=C\Cl | 81.2 ± 0.6 | 4.3 ± 0.6
C=CC1=CCC(=O)O1 | O=C1CC=C=CCO1 | 83.0 ± 0.3 | 41.0 ± 0.3